Loss of formaldehyde, calculated (gas phase, electronic energies; reactants and products apart; closed-shell steps only; machine-learned potential)

(reaction energy, barrier; kJ/mol)
C=[O+][O-].[N-]=[N+]=CCc1ccccc1 → C=O.N#N.O=CCc1ccccc1: -622 ± 4, 81 ± 9
CONC(=S)C#CN → C=O.N=C(S)C#CN: -56 ± 2, 158 ± 2
C#CN(CO)CC=O → C=C=NCC=O.C=O: 19 ± 2, 160 ± 2
OCC(O)(C=S)OCCl → C=O.O/C(=C/S)OCCl: 118 ± 3, 171 ± 3
C=C=NC(C)N(C)CO → C=C=NC(C)NC.C=O: 81 ± 3, 182 ± 3
C#[N+][O-].C=[N+]=[N-] → C#N.C=O.N#N: -416 ± 2, 212 ± 9
CCC(Cl)C(=O)SOC → C=O.CCC(Cl)C(O)=S: 23 ± 3, 252 ± 3
CCOCNCCl → C=O.CCNCCl: 58 ± 2, 319 ± 2
COCOCC(C)P → C=O.COCC(C)P: 57 ± 2, 322 ± 2
ClC1=NCOC1Cl → C=O.N#CC(Cl)Cl: 112 ± 2, 348 ± 2
COBC#CCN → B=C=CCN.C=O: 321 ± 2, 372 ± 2
CN(CCO)C(C)(C)O → C=O.CN(C)C(C)(C)O: 84 ± 3, 395 ± 3
OCCC(F)S → C=O.CC(F)S: 77 ± 2, 400 ± 2
CSCC(C)(N)CO → C=O.CSCC(C)N: 96 ± 2, 404 ± 2